Computed activation energies (gas phase, no zero-point energy; from a machine-learned potential, ±0.6 kcal/mol)

reactant: N[C@:2]1(C=[CH2:1])[C@H](F)[C@@H:3]1[NH2:4]
product: N/[C:2](=C/[CH3:1])C(F)[CH:3]=[NH:4]
bonds: broken C2–C3, N4–H5; formed C1–H5
barrier: 39 kcal/mol

reactant: N[C@H]1[C@@H](F)[C@@]1([CH:2]=[CH2:1])[NH2:3]
product: N[C@H]1[C@@H](F)[C@]12[C@@H:2]([CH3:1])[NH:3]2
bonds: broken N3–H4; formed C1–H4, C2–N3
barrier: 82 kcal/mol